Lowest calculated barriers found (electronic energies, gas phase; reactants and products apart; ±0.6 kcal/mol)

product, barrier, reaction energy (kcal/mol)

Start: CCO.O=C(O)[SiH2]Cl
CCO[SiH2]Cl.O.[C-]#[O+]	19.1	-21.4

Start: CC(=O)[SiH2]Cl.CCO
CCOC(C)(O)[SiH2]Cl	30.7	-12.0
CC=O.CCO[SiH2]Cl	34.1	-30.2